Ring closure (ring of 4), calculated (electronic energies, gas phase; closed-shell steps only)

reaction energy, barrier in kcal/mol
C=C=C(CC)/N=C(/Br)C#N>>C=C1C(CC)=NC1(Br)C#N  -11.3 ± 0.7  28.4 ± 0.7
CN(N)C(=C=S)CNS>>CN(N)C1=C([S-])[NH+](S)C1  +9.1 ± 0.6  15.5 ± 0.7
C/C=C(C)\N=C/Br>>CC1=N[C@@H](Br)[C@@H]1C  +3.7 ± 0.5  52.7 ± 0.5
NC#CC=S>>NC1=C=CS1  +38.7 ± 0.3  50.1 ± 0.4
C=C1C=C(C)CC1=C>>CC1=CC2=C(CC2)C1  +24.8 ± 0.3  57.0 ± 0.3
C=NC(=C)C/C(C)=C\C>>C/C=C(/C)CC1=NCC1  +1.3 ± 0.6  38.6 ± 0.6